Loss of nitrogen, calculated (gas phase, no zero-point energy; products apart; closed-shell steps only; ±0.02 eV)

barrier, reaction energy in eV
CCCC(F)(N=N)/C(C)=N/C → CCC/C(F)=C(/C)NC.N#N: 0.54, -1.98
N=NC1CCC1=O → N#N.OC1=CCC1: 0.66, -1.74
N=NC1=CCCC1=O → N#N.OC1=C=CCC1: 1.76, 0.26
N=NC1=CCCC1=O → N#N.O=C1C=CCC1: 3.08, -2.44